Calculated reactions, lowest barriers found (gas phase, electronic energies; products apart; closed-shell steps only; machine-learned potential)

# CON(C)C(C)(C)/C(C)=C/O

| product | barrier (kcal/mol) | reaction energy (kcal/mol) |
|---|---|---|
| C=NOC.CC(C)=C(C)CO | 59.1 ± 0.8 | 12.8 ± 0.8 |
| C/C(=C\O)C(C)(C)N(C)CO | 86.6 ± 2.1 | -35.4 ± 0.8 |